Loss of water, calculated barrier and reaction energy (gas phase, electronic energies; products apart; closed-shell steps only)

(barrier, reaction energy; kcal/mol)
- CPC(=N)[C@H](N)[C@](C)(O)S → CPC(=N)C(N)C(C)=S.O: 37.2 ± 0.7, +13.0 ± 0.7
- C=CC(O)(O)/C=C(\S)CN → C=CC(=O)/C=C(\S)CN.O: 43.6 ± 0.7, +0.4 ± 0.7
- CC[C@H](Cl)[C@](C)(O)NC → CCC(Cl)/C(C)=N\C.O: 54.2 ± 0.6, +13.8 ± 0.6
- C[C@]1(P)CC=C[C@@H]1O → CC1(P)C=CC=C1.O: 64.0 ± 0.6, +7.1 ± 0.6
- CCC#CC(N)(Br)N(C)O → C=NC(N)(Br)C#CCC.O: 64.6 ± 0.7, -21.1 ± 0.7
- CP1OCCC1(C)O → CC1=CCOP1C.O: 66.9 ± 0.6, +10.4 ± 0.6
- C[C@@H]([C@@H](C)CO)[C@H](C)Cl → C=C(C)[C@H](C)[C@H](C)Cl.O: 72.8 ± 0.6, +8.3 ± 0.6
- C#C[C@H]1CC[C@@]1(C)O → C#CC1CCC1=C.O: 75.7 ± 0.3, +22.0 ± 0.3
- CC1=C(CO)OCC1N → C=C1OCC(N)C1=C.O: 76.0 ± 0.7, +12.2 ± 0.6
- CCN(CCO)C(O)O → O.OC(O)N1CCCC1: 105.9 ± 0.6, -5.4 ± 0.6